Loss of formaldehyde, calculated (electronic energies, gas phase; products apart, ions in contact; closed-shell steps only; machine-learned potential)

barrier, reaction energy in kcal/mol
- COCC1=C(N)C1 → C=C1CC1N.C=O: 47.2 ± 0.5, 2.2 ± 0.5
- C=C=C(CO)C(N)=O → C=O.CC#CC(N)=O: 48.5 ± 0.6, 24.5 ± 0.6
- C=C=C(CO)C(N)=O → C=C=C=C(N)O.C=O: 52.2 ± 0.6, 54.1 ± 0.6
- C=NC(=C=C(O)CC)CO → C=NC#CC(O)CC.C=O: 53.7 ± 0.7, 28.2 ± 0.7
- C=C(F)C(C)(C)NCOC → C=C(F)C(C)(C)NC.C=O: 69.2 ± 0.7, 11.8 ± 0.7
- COCN(C#[NH+])C[SiH3] → C=O.CN(C#[NH+])C[SiH3]: 72.8 ± 0.6, -3.1 ± 0.6
- CPCC(C)(C)C=O → C=O.CPC=C(C)C: 74.6 ± 0.6, 28.7 ± 0.6
- COCN=[N+]=[N-] → C=O.CN=[N+]=[N-]: 82.2 ± 0.6, 11.9 ± 0.4
- COCCS → C=O.CCS: 88.7 ± 2.0, 9.2 ± 0.4
- FC(F)(F)OCS → C=O.FC(F)(F)S: 94.6 ± 0.5, 25.0 ± 0.5